Easiest reactions found, calculated (gas phase, electronic energies; relative to separate molecules; products apart, ions in contact; closed-shell steps only; from a machine-learned potential)

**BrC12C=C1N2.CN1SC1(F)F**

| product | barrier (kJ/mol) | reaction energy (kJ/mol) |
|---|---|---|
| CN=C(F)F.N=C=CC(=S)Br | 117 ± 4 | -370 ± 3 |

**N[C@@H](Cl)[C@@H](O)C(=O)O**

| product | barrier (kJ/mol) | reaction energy (kJ/mol) |
|---|---|---|
| [Cl-].[NH2+]=CC(O)C(=O)O | 95 ± 2 | +63 ± 2 |
| N=CC(O)C(O)(O)Cl | 120 ± 2 | +84 ± 2 |
| Cl.N=CC(O)C(=O)O | 126 ± 2 | +84 ± 2 |
| NC(Cl)C=O.O.[C-]#[O+] | 244 ± 2 | +126 ± 2 |
| NC(Cl)C(O)=C(O)O | 319 ± 2 | +101 ± 2 |

**C[C@@H]1NO[C@]1(CP)[C@H](O)S**

| product | barrier (kJ/mol) | reaction energy (kJ/mol) |
|---|---|---|
| C[C@@H]1NO[C@@]1(C=S)CP.O | 173 ± 3 | +56 ± 3 |
| C[C@@H]1NO[C@@]1(C=O)CP.S | 213 ± 3 | +62 ± 3 |
| CC(NO)/C(CP)=C(\O)S | 290 ± 3 | -56 ± 3 |

**C=CC1(Br)NCC(C)=C1C**

| product | barrier (kJ/mol) | reaction energy (kJ/mol) |
|---|---|---|
| C=CC1=[NH+]CC(C)=C1C.[Br-] | 29 ± 3 | -16 ± 3 |
| CC1=CN[C@@]2(Br)[C@@H](C)[C@@]12C | 219 ± 3 | +48 ± 3 |
| CC1=C(C)C(C(C)Br)=NC1 | 228 ± 3 | -42 ± 3 |
| C=C1CN[C@@]2(Br)[C@@H](C)[C@@]12C | 276 ± 3 | +79 ± 3 |
| C=C.Cc1c[nH]c(Br)c1C | 284 ± 3 | +54 ± 3 |

**CC1(N)CC(O)=N1**

| product | barrier (kJ/mol) | reaction energy (kJ/mol) |
|---|---|---|
| C=C(O)/N=C(\C)N | 112 ± 2 | -24 ± 2 |
| C=C(O)/N=C(/C)N | 152 ± 2 | -31 ± 2 |
| C=C(C)N.N#CO | 193 ± 2 | +85 ± 2 |
| CC1(N)CC(=O)N1 | 198 ± 2 | -61 ± 2 |
| CC1=NC(=O)C1.N | 259 ± 2 | +47 ± 2 |
| CC(C)(N)N=C=O | 310 ± 2 | -95 ± 2 |

**C[C@@H]1CC[C@H](S)[C@H]1C(=O)Cl**

| product | barrier (kJ/mol) | reaction energy (kJ/mol) |
|---|---|---|
| CC(/C=C(/O)Cl)CCC=S | 198 ± 3 | +152 ± 3 |
| C[C@@H]1CC[C@@H]2SC(=O)[C@@H]12.Cl | 202 ± 3 | +132 ± 3 |
| C=CCCC(S)/C=C(/O)Cl | 272 ± 3 | +161 ± 3 |
| CC1CCC=C1C(=O)Cl.S | 274 ± 3 | +70 ± 3 |
| CC[C@@H](C)[C@@H](C=S)C(=O)Cl | 326 ± 3 | +80 ± 3 |
| CC(CCC=S)CC(=O)Cl | 327 ± 3 | +72 ± 3 |
| C[C@@H]1CC[C@H](S)/C1=C(/O)Cl | 328 ± 3 | +71 ± 3 |
| C[C@@H]1CC[C@@H]2SO[C@@H](Cl)[C@@H]12 | 404 ± 3 | +110 ± 3 |

**CC(C)N(N)OCN**

| product | barrier (kJ/mol) | reaction energy (kJ/mol) |
|---|---|---|
| C=N.CC(C)N(N)O | 274 ± 2 | +89 ± 2 |
| CC(C)=NN.NCO | 307 ± 2 | -81 ± 2 |

**BC[SiH2]CC(C)(CN)SC**

| product | barrier (kJ/mol) | reaction energy (kJ/mol) |
|---|---|---|
| BC[SiH2]CC(=C)CN.CS | 270 ± 3 | +102 ± 3 |
| BC[SiH2]CC(C)SC.C=N | 424 ± 3 | +104 ± 3 |

**CCC(=O)C1=C(O)CC1**

| product | barrier (kJ/mol) | reaction energy (kJ/mol) |
|---|---|---|
| CC/C(O)=C1\CCC1=O | 31 ± 2 | -11 ± 2 |
| C=C(O)C(=C)C(=O)CC | 154 ± 2 | +3 ± 2 |

**CC1=C(F)[C@@H]2N[C@@H]2[C@@H](C)C1**

| product | barrier (kJ/mol) | reaction energy (kJ/mol) |
|---|---|---|
| CC1=C[C@H](C)[C@@H](N)C=C1F | 203 ± 3 | -51 ± 3 |
| C=C1C[C@H](C)[C@@H](N)C=C1F | 277 ± 9 | -53 ± 3 |
| CC1=C(F)CN=CC(C)C1 | 285 ± 3 | -22 ± 3 |

**CC[C@@H](C)[C@](C)(Cl)[C@@H](N)S**

| product | barrier (kJ/mol) | reaction energy (kJ/mol) |
|---|---|---|
| CC[C@@H](C)[C@](C)(Cl)[C@@H]([NH3+])[S-] | 139 ± 3 | +74 ± 3 |
| CC[C@@H](C)[C@](C)(Cl)C=N.S | 175 ± 3 | +80 ± 3 |
| CC[C@@H](C)[C@H](C)Cl.NC=S | 306 ± 3 | +31 ± 3 |

**C=C(C)C1=CCSC(=S)C1**

| product | barrier (kJ/mol) | reaction energy (kJ/mol) |
|---|---|---|
| C=CC(=C)C(=C)C.S=C=S | 187 ± 3 | +71 ± 3 |
| CC1=C2C[C@@]3(SC1)SC[C@@H]23 | 292 ± 3 | +239 ± 3 |
| CC(C)=C1C=CSC(=S)C1 | 306 ± 3 | -9 ± 3 |